Calculated reactions, lowest barriers found (gas phase, electronic energies; products apart; from a machine-learned potential, ±0.03 eV)

**COC[C@H](P)[C@H](C)NCS**
  COC[C@H](P)[C@H](C)[NH2+]C[S-]   Ea = 1.22 eV   energy change +0.53 eV  ([1,3] hydrogen shift)
  C/C=C(/P)COC.NCS   Ea = 2.61 eV   energy change +0.71 eV